Calculated reactions, lowest barriers found (electronic energies, gas phase; relative to the pair in contact; products in contact; from a machine-learned potential)

# C=[N+]([O-])[O-].COC(=O)CO
* C=[N+]([O-])OC.O=C([O-])CO, Ea = 80 ± 3 kJ/mol, ΔE -26 ± 3 kJ/mol  (substitution at carbon)
* O=NO.[CH2-]OCC(=O)OC, Ea = 321 ± 9 kJ/mol, ΔE 180 ± 3 kJ/mol